Calculated relative energies of isomers, kcal/mol (gas phase, no zero-point energy; best shapes found)

isomer,energy
C=C(/C=C(/C#CC)C=S)OC,0.0
CC#CC(=C=C(C)OC)C=S,13.4 ± 0.8
CC#CC(C#CC)=CSOC,25.2 ± 0.8
CO/C(C)=C1\C2=C=C(C)SC21,49.0 ± 0.8

isomer,energy
OCC1C=CC(F)=[O+]1,0.0
FC1=[O+][C@@H]2CO[C@@H]2C1,21.4 ± 0.6
[OH+]=CC1CC=C(F)O1,22.9 ± 0.6

isomer,energy
O=CC1C=COC(=S)C1,0.0
O=CCC(C=O)C=C=S,14.3 ± 0.6
C=C(S)O/C=C\C=C=O,26.4 ± 0.6
O=CC1=CC=[O+]C([S-])C1,35.7 ± 2.1
C=C1O/C=C\C=C\OS1,59.3 ± 0.6

isomer,energy
C/C=C/[C@@]1(C)S[C@]1(C)F,0.0
C=C/C=C(\C)C(C)(F)S,2.4 ± 0.6
C=C(/C=C\C)C(C)(F)S,5.9 ± 0.6
C/C=C\[C@@]1(C)C[C@@]1(F)S,17.2 ± 0.6